Computed reactions, easiest found (gas phase, no zero-point energy; reactants and products apart; closed-shell steps only; machine-learned potential)

C=CPC(F)CNO

| product | reaction energy (kcal/mol) | barrier (kcal/mol) | kind |
|---|---|---|---|
| ON1CCPC(F)C1 | -17.3 ± 0.6 | 50.8 ± 0.6 |  |
| C=C/P=C\CNO.F | 11.8 ± 0.6 | 54.8 ± 0.6 | loss of hydrogen fluoride |
| CC=P.ON/C=C/F | 26.2 ± 0.6 | 55.0 ± 0.6 |  |
| CC=P.ON/C=C\F | 24.8 ± 0.6 | 58.5 ± 0.6 |  |
| C=CPC(F)C=N.O | -22.4 ± 0.6 | 62.1 ± 0.6 | loss of water |
| C=CP/C=C/NO.F | 8.2 ± 0.6 | 65.5 ± 0.6 | loss of hydrogen fluoride |
| FC1CNOCCP1 | -10.1 ± 0.6 | 67.1 ± 0.6 |  |

C=C1N=C=CC1(O)F

| product | reaction energy (kcal/mol) | barrier (kcal/mol) | kind |
|---|---|---|---|
| C=C=NC(=C)C(=O)F | -62.1 ± 2.1 | 22.4 ± 2.1 |  |
| C=C1N=C=CC1=O.F | -3.6 ± 2.1 | 31.8 ± 2.1 | loss of hydrogen fluoride |
| O[C@]1(F)[C@@H]2C[C@@]13N=C23 | 30.7 ± 2.1 | 54.1 ± 2.1 |  |

C/C=C(\Cl)Br.CC(C)SC=O

| product | reaction energy (kcal/mol) | barrier (kcal/mol) | kind |
|---|---|---|---|
| C=C[C@](Cl)(Br)[C@H](O)SC(C)C | -4.3 ± 0.8 | 40.3 ± 0.8 | addition |
| C=CC(Cl)(Br)OCSC(C)C | 2.7 ± 0.8 | 55.3 ± 0.8 | addition |

CC=C(Cl)Cl.CCC(C)(C)N

| product | reaction energy (kcal/mol) | barrier (kcal/mol) | kind |
|---|---|---|---|
| CCC(C)(C)NC(Cl)(Cl)CC | -20.4 ± 0.8 | 55.9 ± 0.8 | addition |
| C[C@@H](C(Cl)Cl)[C@@H](C)C(C)(C)N | -22.2 ± 0.8 | 96.7 ± 0.8 | addition |

CC(C)C1=C(F)NC1=S

| product | reaction energy (kcal/mol) | barrier (kcal/mol) | kind |
|---|---|---|---|
| CC(C)C(=C=S)C(=N)F | -18.7 ± 0.6 | 11.6 ± 0.7 | ring opening |

CC(C)(Cl)CP

| product | reaction energy (kcal/mol) | barrier (kcal/mol) | kind |
|---|---|---|---|
| C=C(C)CP.Cl | 20.1 ± 0.4 | 49.5 ± 0.5 | loss of hydrogen chloride |
| CC(C)=CP.Cl | 19.3 ± 0.4 | 49.9 ± 0.4 | loss of hydrogen chloride |
| CC1(C)CP1.Cl | 16.1 ± 0.4 | 50.3 ± 0.5 | loss of hydrogen chloride |
| CC(C)(P)CCl | 2.0 ± 0.4 | 54.5 ± 0.5 |  |
| C=C(C)C.PCl | 12.2 ± 0.4 | 61.3 ± 0.4 |  |
| CC(CP)CCl | 3.6 ± 0.4 | 67.8 ± 0.5 |  |

ClNC1CO1.O=C1C=C1

| product | reaction energy (kcal/mol) | barrier (kcal/mol) | kind |
|---|---|---|---|
| Cl.O=C=C/C=N/C1CO1 | -63.4 ± 0.6 | 24.7 ± 0.6 |  |

CCC/C(=C/O)C(C)CC

| product | reaction energy (kcal/mol) | barrier (kcal/mol) | kind |
|---|---|---|---|
| CCC[C@H](C=O)[C@H](C)CC | -6.7 ± 0.4 | 66.2 ± 0.4 | [1,3] hydrogen shift |
| C.CC/C=C(\C=O)CCC | 8.4 ± 0.4 | 67.8 ± 0.4 | loss of methane |
| C/C=C(\C=O)CCC.CC | 10.4 ± 0.4 | 70.5 ± 0.4 | loss of ethane |